[R]C(CO)CC(C)C (loss of water): computed barriers for 5 substituents R (electronic energies, gas phase; products apart; closed-shell steps only; lowest routes found; machine-learned potential)

R = mercapto: CC(C)CC(S)CO → C=C(S)CC(C)C.O

barrier, reaction energy (eV)
- difluoromethyl  2.98 ± 0.03  0.49 ± 0.03
- ethynyl  3.03 ± 0.02  0.40 ± 0.02
- cyano  2.82 ± 0.03  0.46 ± 0.03
- H  3.11 ± 0.01  0.47 ± 0.01
- mercapto  3.12 ± 0.02  0.48 ± 0.02